Calculated barriers (gas phase, electronic energies; closed-shell steps only)

**C=C(CN(C)[SiH2]Cl)OC**
  CO[C@@H]1CN(C)[Si@@H](Cl)C1   barrier 56 ± 1 kcal/mol
  C=CCN(C)[SiH](Cl)OC   barrier 64 ± 1 kcal/mol
  C.C=C1CN(C)[SiH](Cl)O1   barrier 68 ± 1 kcal/mol
  C.C=C(/C=N/[SiH2]Cl)OC   barrier 92 ± 2 kcal/mol